Isomers by computed energy, kJ/mol (gas phase, electronic energies; best shapes found; ±3 kJ/mol)

C=NN(CCO)C(=O)/C=N\C < C/N=C/C12OCCN1NCO2 < CN=C=C1OCNN1CCO
0, 1, 138

C=C1CC(CN)C=CO1 < C#CCC(CN)CC=O < NC[C@H]1C=C=C[C@@H](O)C1 ≈ NC[C@H]1C=C=C[C@H](O)C1
0, 81, 157, 157